Reactions found by calculation (gas phase, no zero-point energy; products apart; closed-shell steps only; ±0.5 kcal/mol)

reactant: Cc1n[cH:1][nH:2]c1N
product: CC1=N[CH2:1][N:2]=C1N
bonds: broken N2–H3; formed C1–H3
barrier: 46.9 kcal/mol
reaction energy: 3.4 kcal/mol

reactant: Cc1nc[nH:1][c:2]1N
product: CC1=NC=[N:1][CH:2]1N
bonds: broken N1–H3; formed C2–H3
barrier: 52.7 kcal/mol
reaction energy: 17.7 kcal/mol

reactant: Cc1nc[nH:1]c1[NH2:2]
product: Cc1nc[n:1][c-]1[NH3+:2]
bonds: broken N1–H3; formed N2–H3
barrier: 54.0 kcal/mol
reaction energy: 35.2 kcal/mol

reactant: C[c:1]1nc[nH]c1[NH2:2]
product: C[CH:1]1N=CNC1=[NH:2]
bonds: broken N2–H3; formed C1–H3
barrier: 83.6 kcal/mol
reaction energy: 6.2 kcal/mol

reactant: Cc1nc[nH:1]c1[NH2:2]
product: CC1=C([NH-:2])[NH2+:1]C=N1
bonds: broken N2–H3; formed N1–H3
barrier: 85.6 kcal/mol
reaction energy: 57.7 kcal/mol

reactant: Cc1n[cH:1][nH]c1[NH2:2]
product: CC1=N[CH2:1]NC1=[NH:2]
bonds: broken N2–H3; formed C1–H3
barrier: 94.9 kcal/mol
reaction energy: 8.3 kcal/mol

reactant: N[CH:1](/N=C(/CO)[OH:3])[Cl:2]
product: N/[CH:1]=N/C(CO)=[O:3].[ClH:2]
bonds: broken C1–Cl2, O3–H4; formed Cl2–H4
barrier: 7.0 kcal/mol
reaction energy: 0.1 kcal/mol

reactant: OC/C(=N/[CH:2]([NH2:1])[Cl:3])[OH:4]
product: OCC(/N=[CH:2]\[NH2:1])=[O:4].[ClH:3]
bonds: broken N1–H5, C2–Cl3, O4–H6; formed N1–H6, Cl3–H5
barrier: 23.2 kcal/mol
reaction energy: -1.2 kcal/mol

reactant: CS(=O)([C@H:1]1CC[C@@H](Cl)C1)=[O:2]
product: CS(=O)(=[C:1]1CCC(Cl)C1)[OH:2]
bonds: broken C1–H3; formed O2–H3
barrier: 63.0 kcal/mol
reaction energy: 47.4 kcal/mol